Isomers by computed energy, kcal/mol (gas phase, no zero-point energy; best shapes found; ±0.6 kcal/mol)

| isomer | energy |
|---|---|
| C=C(C)C(=N)CCC | 0.0 |
| C=C(C)C1(N)CCC1 | 13.0 |
| CC1(C)NC12CCC2 | 21.2 |

| isomer | energy |
|---|---|
| C=CC/C(=N/OC)SO | 0.0 |
| C=CC/C(=N/O)S(C)=O | 0.4 |
| [CH2-][S+]1OC(C)C/C1=N/O | 15.7 |
| CC1CC1(N=O)S(C)=O | 16.3 |
| [CH2-][S+]1OCCC/C1=N/O | 17.5 |
| C=CC/C(=N/[O-])[S+](C)O | 24.0 |
| C=CC/C(=N/O)[S+]([CH2-])O | 30.0 |
| C[S+]1OC2C[C-]1N(O)C2 | 40.1 |
| C=CCO[S+](C)/[C-]=N\O | 51.5 |